Calculated reactions, lowest barriers found (gas phase, no zero-point energy; relative to separate molecules; closed-shell steps only; from a machine-learned potential, ±3 kJ/mol)

{
 "reactant": "COC(=O)/C=C\\C1CCC1.O=CO",
 "reactions_kj_mol": [
  {
   "product": "COC(=O)C(CC1CCC1)OC=O",
   "barrier": 246,
   "reaction_energy": -56,
   "type": "addition"
  }
 ]
}


{
 "reactant": "COC(=O)/C=C\\Br.O=CO",
 "reactions_kj_mol": [
  {
   "product": "COC(=O)CC(Br)OC=O",
   "barrier": 146,
   "reaction_energy": -68,
   "type": "addition"
  },
  {
   "product": "COC(=O)C(CBr)OC=O",
   "barrier": 179,
   "reaction_energy": -68,
   "type": "addition"
  },
  {
   "product": "CO/C(O)=C/C(Br)C(=O)O",
   "barrier": 228,
   "reaction_energy": -38,
   "type": "addition"
  }
 ]
}


{
 "reactant": "COC(=O)/C=C/C1CCC1.O=CO",
 "reactions_kj_mol": [
  {
   "product": "COC(=O)CC(OC=O)C1CCC1",
   "barrier": 202,
   "reaction_energy": -60,
   "type": "addition"
  },
  {
   "product": "COC(=O)C(CC1CCC1)OC=O",
   "barrier": 243,
   "reaction_energy": -48,
   "type": "addition"
  }
 ]
}